Isomers by computed energy, kcal/mol (gas phase, electronic energies; best shapes found; machine-learned potential, ±0.6 kcal/mol)

isomer,energy
O=C=C1CCC1=S,0.0
O=C=CCC=C=S,7.4
C=CC(S)=C=C=O,12.0
O=C=C1CC=C1S,14.9
O=C1[C@H]2C=C[C@@]12S,36.7
O=CC1=C(S)C=C1,37.0
OC#CCC=C=S,37.7

---

isomer,energy
C=C(C=S)O[C@H](C)[C@@H](C)C=O,0.0
C[C@H]1COCC(=C=S)O[C@@H]1C,13.2
C/C=C(\C)COCC(O)=C=S,21.5
C=CC(C)COCC(O)=C=S,23.1

---

isomer,energy
C=CN/C(Cl)=N/CC(C)=S,0.0
C=CC(N)(Cl)/N=C/C(C)=S,5.5
C=CN/C(Cl)=N\CC(C)=S,7.9
CC(=S)/C=N/[C@]1(Cl)N[C@@H]1C,13.6

---

isomer,energy
CC1=CCSCC1O,0.0
C=C1CCSCC1O,3.8
C/C=C1\CSCC1O,3.8
C=C1[C@@H](C)SC[C@H]1O,4.5
C=CC(=C)C(O)CS,20.9
OC(CS)C1=CCC1,29.3
C=C1[C@H](C)O[C@H]1CS,29.9

---

isomer,energy
CNC(C)/C(C)=C\OC,0.0
C=C(COC)C(C)NC,3.0
COC[C@]1(C)[C@H](C)N1C,8.0
C[CH-]/[N+](C)=C(\C)COC,31.7
C[CH-]/[N+](C)=C(/C)COC,34.0

---

isomer,energy
C[SiH2]N=C=N/C=C\N,0.0
C[Si@H]1N=CN=C[C@H]1N,2.4
C[SiH2]N=C=N/C=C/N,3.5
C[SiH2]C1C=NC(=N)N1,4.6
C[SiH2]C(N)/C=N\C#N,20.1
C[SiH2]/C(N)=C\N=C=N,21.7
C[SiH2][C@H]1N[C@H]1N=C=N,38.5

---

isomer,energy
C=C=C=C(/N=C/C)C(C)=O,0.0
CC#C/C([N+]#CC)=C(/C)[O-],11.7
CC(=O)C1=NC(C)CC#C1,14.2
C/C=N/[C@]12C#CC[C@@]1(C)O2,58.1

---

isomer,energy
CSC1CCBOC1,0.0
BO[C@H]1CC[C@H]1SC,30.7
CSC1C=[O+][BH2-]CC1,41.0

---

isomer,energy
C=CCC(C)N(C)C(C)=O,0.0
C=C1O[C@H](C)C[C@@H](C)N1C,9.2
C=CCC(C)O/C(C)=N/C,14.3
C=CCC(C)OC(=C)NC,25.5
C#CN(C)[C@H](C)C[C@@H](C)O,42.4
CC1=[N+](C)[C-](C)CC(C)O1,42.4

---

isomer,energy
BSCC(C)(Cl)COC,0.0
COC(C)(Cl)C[S+]1[BH2-]C1,11.9
COCC(C)(Cl)[S+]1[BH2-]C1,20.8
COC/C(C)=[S+]\[BH2-]CCl,24.6
COC/C(C)=[S+]/[BH2-]CCl,26.1